Computed reactions and barriers (gas phase, electronic energies; reactants and products apart; ±0.7 kcal/mol)

CC(Cl)C[C:1]#[CH:2].C[N+](=[CH2:3])[O-:4]>>CC(Cl)C[C:1]1=[CH:2][CH2:3]N(C)[O:4]1
formed C1–O4, C2–C3
barrier 11.6 kcal/mol, ΔE = -48.1 kcal/mol

CC(Cl)C[C:1]#[CH:2].C[N+](=[CH2:3])[O-:4]>>CC(Cl)C[C:1]1=[CH:2][O:4]N(C)[CH2:3]1
formed C1–C3, C2–O4
barrier 15.8 kcal/mol, ΔE = -44.7 kcal/mol

C#C[CH2:3][CH:1](C)[Cl:2].C[N+](=[CH2:4])[O-:5]>>C#C/[CH:3]=[CH:1]/C.CN([CH2:4][Cl:2])[OH:5]
broken C1–Cl2, C3–H6; formed Cl2–C4, H6–O5
barrier 33.5 kcal/mol, ΔE = 0.2 kcal/mol

C#CC[CH:1](C)[Cl:2].C[N+](=[CH2:3])[O-:4]>>C#CC[CH:1](C)[O:4]N(C)[CH2:3][Cl:2]
broken C1–Cl2; formed C1–O4, Cl2–C3
barrier 36.8 kcal/mol, ΔE = -16.1 kcal/mol

C#CCC(Cl)[CH3:1].C[N+](=[CH2:2])[O-:3]>>C#CCC(Cl)[CH2:1][CH2:2]N(C)[OH:3]
broken C1–H4; formed C1–C2, H4–O3
barrier 46.5 kcal/mol, ΔE = -20.1 kcal/mol


C[C:2]#[C:1]CCCl.C[N+](=[CH2:3])[O-:4]>>CN1[CH2:3][C:2](C)=[C:1](CCCl)[O:4]1
formed C1–O4, C2–C3
barrier 14.5 kcal/mol, ΔE = -45.8 kcal/mol

C[C:2]#[C:1]CCCl.C[N+](=[CH2:3])[O-:4]>>CN1[CH2:3][C:1](CCCl)=[C:2](C)[O:4]1
formed C1–C3, C2–O4
barrier 15.9 kcal/mol, ΔE = -46.1 kcal/mol

CC#C[CH2:1]CCl.C[N+](=[CH2:2])[O-:3]>>CC#C[CH:1](CCl)[CH2:2]N(C)[OH:3]
broken C1–H4; formed C1–C2, H4–O3
barrier 42.9 kcal/mol, ΔE = -21.0 kcal/mol

CC#CC[CH2:1]Cl.C[N+](=[CH2:2])[O-:3]>>CC#CC[CH:1](Cl)[CH2:2]N(C)[OH:3]
broken C1–H4; formed C1–C2, H4–O3
barrier 44.4 kcal/mol, ΔE = -22.6 kcal/mol


CC(Cl)[c:1]1cccc[cH:2]1.C[N+](=[CH2:3])[O-:4]>>C[C@@H](Cl)[C@:1]12C=CC=C[C@H:2]1[CH2:3]N(C)[O:4]2
formed C1–O4, C2–C3
barrier 26.8 kcal/mol, ΔE = 0.5 kcal/mol

C[CH:1](Cl)c1ccccc1.C[N+](=[CH2:2])[O-:3]>>CN([CH2:2][C:1](C)(Cl)c1ccccc1)[OH:3]
broken C1–H4; formed C1–C2, H4–O3
barrier 42.6 kcal/mol, ΔE = -19.6 kcal/mol


CC(Cl)c1ccc(F)c[cH:1]1.C[N+](=[CH2:2])[O-:3]>>CC(Cl)c1ccc(F)c[c:1]1[CH2:2]N(C)[OH:3]
broken C1–H4; formed C1–C2, H4–O3
barrier 36.0 kcal/mol, ΔE = -21.6 kcal/mol

C[CH:1](Cl)c1ccc(F)cc1.C[N+](=[CH2:2])[O-:3]>>CN([CH2:2][C:1](C)(Cl)c1ccc(F)cc1)[OH:3]
broken C1–H4; formed C1–C2, H4–O3
barrier 43.2 kcal/mol, ΔE = -19.8 kcal/mol